Calculated reactions, lowest barriers found (gas phase, electronic energies; products apart)

S=CC1CNO1

| product | barrier (kJ/mol) | reaction energy (kJ/mol) | kind |
|---|---|---|---|
| O=[NH+]C/C=C\[S-] | 112 ± 9 | 29 ± 9 | ring opening |
| C=N.O=CC=S | 167 ± 9 | -122 ± 2 | retro-[2+2] cycloaddition |
| S/C=C1\CNO1 | 239 ± 2 | -19 ± 2 | [1,3] hydrogen shift |
| ONCC=C=S | 284 ± 2 | -49 ± 2 |  |

---

COC(C)(C)/N=C(/N)Cl

| product | barrier (kJ/mol) | reaction energy (kJ/mol) | kind |
|---|---|---|---|
| COC(C)(C)N=C=N.Cl | 102 ± 3 | 63 ± 3 | loss of hydrogen chloride |
| COC(C)(C)NC(=N)Cl | 196 ± 3 | -6 ± 3 | [1,3] hydrogen shift |
| C=O.CC(C)=NC(N)Cl | 221 ± 3 | 77 ± 3 | loss of formaldehyde |